Computed reactions, easiest found (electronic energies, gas phase; reactants and products apart; closed-shell steps only)

Reactant: NN[C@H]1[C@@H](Br)[C@H](S)C12C=C2
Product: NN[C@H](C1=CC1)[C@@H](Br)C=S
Barrier: 29.3 ± 0.8 kcal/mol
Reaction energy: 0.5 ± 0.7 kcal/mol

Reactant: NN[C@H]1[C@@H](Br)[C@H](S)C12C=C2
Product: N/N=C/[C@@H](Br)[C@H](S)C1=CC1
Barrier: 42.3 ± 0.7 kcal/mol
Reaction energy: -10.3 ± 0.7 kcal/mol

Reactant: NN[C@H]1[C@@H](Br)[C@H](S)C12C=C2
Product: NN/C=C\[C@H](S)C1=C[C@@H]1Br
Barrier: 65.5 ± 2.1 kcal/mol
Reaction energy: -7.2 ± 0.7 kcal/mol

Reactant: NN[C@H]1[C@@H](Br)[C@H](S)C12C=C2
Product: N.N=C1[C@@H](Br)[C@H](S)C12C=C2
Barrier: 65.8 ± 0.7 kcal/mol
Reaction energy: -13.1 ± 0.7 kcal/mol

Reactant: NN[C@H]1[C@@H](Br)[C@H](S)C12C=C2
Product: N/N=C/C1(C(S)CBr)C=C1
Barrier: 85.6 ± 0.7 kcal/mol
Reaction energy: -14.9 ± 0.7 kcal/mol

* * *

Reactant: C/N=C(/F)CN.CB(N)CCO
Product: CNC(F)(CN)OCCB(C)N
Barrier: 41.3 ± 0.8 kcal/mol
Reaction energy: -21.4 ± 0.8 kcal/mol

Reactant: C/N=C(/F)CN.CB(N)CCO
Product: CN[C@](F)(CN)[C@H](O)CB(C)N
Barrier: 82.6 ± 0.9 kcal/mol
Reaction energy: -20.9 ± 0.8 kcal/mol

* * *

Reactant: C=C(O)C1(OC)CC=C1S
Product: CO/C(CC=C=S)=C(\C)O
Barrier: 22.3 ± 0.7 kcal/mol
Reaction energy: -2.4 ± 0.7 kcal/mol

Reactant: C=C(O)C1(OC)CC=C1S
Product: C=C/C(S)=C(/OC)C(=C)O
Barrier: 32.4 ± 0.7 kcal/mol
Reaction energy: -7.2 ± 0.7 kcal/mol

Reactant: C=C(O)C1(OC)CC=C1S
Product: CO/C(CC=C=S)=C(/C)O
Barrier: 35.2 ± 0.7 kcal/mol
Reaction energy: -6.1 ± 0.7 kcal/mol

Reactant: C=C(O)C1(OC)CC=C1S
Product: CO[C@]12C[C@H](C[C@@H]1O)C2=S
Barrier: 55.5 ± 2.1 kcal/mol
Reaction energy: -13.4 ± 0.7 kcal/mol

Reactant: C=C(O)C1(OC)CC=C1S
Product: C=C(O)C(CC=C=S)OC
Barrier: 67.4 ± 0.7 kcal/mol
Reaction energy: -3.8 ± 0.7 kcal/mol

* * *

Reactant: C[C@H]1C=CC[C@@]1(S)C(C)(C)O
Product: C[C@H]1CC=C[C@@]1(S)C(C)(C)O
Barrier: 54.8 ± 2.2 kcal/mol
Reaction energy: -2.5 ± 0.8 kcal/mol

Reactant: C[C@H]1C=CC[C@@]1(S)C(C)(C)O
Product: C[C@H]1C[C@@H]2C[C@@]1(S)C(C)(C)O2
Barrier: 62.6 ± 0.8 kcal/mol
Reaction energy: -6.7 ± 0.8 kcal/mol

Reactant: C[C@H]1C=CC[C@@]1(S)C(C)(C)O
Product: CC/C=C\CC(=S)C(C)(C)O
Barrier: 69.1 ± 0.8 kcal/mol
Reaction energy: 8.0 ± 0.8 kcal/mol

Reactant: C[C@H]1C=CC[C@@]1(S)C(C)(C)O
Product: C.CC(=O)[C@]1(S)CC=C[C@@H]1C
Barrier: 85.2 ± 0.8 kcal/mol
Reaction energy: 3.6 ± 0.8 kcal/mol

Reactant: C[C@H]1C=CC[C@@]1(S)C(C)(C)O
Product: CC(C)=O.C[C@H]1C=CC[C@@H]1S
Barrier: 86.2 ± 0.8 kcal/mol
Reaction energy: 6.0 ± 0.8 kcal/mol

* * *

Reactant: NOC1(O)CC=CSC1
Product: NO.O=C1CC=CSC1
Barrier: 48.0 ± 0.6 kcal/mol
Reaction energy: 15.0 ± 0.6 kcal/mol

Reactant: NOC1(O)CC=CSC1
Product: NO[C@]12CC[C@H](O1)SC2
Barrier: 59.0 ± 0.6 kcal/mol
Reaction energy: 0.9 ± 0.6 kcal/mol

Reactant: NOC1(O)CC=CSC1
Product: NO[C@]12CSC[C@H](C1)O2
Barrier: 79.0 ± 0.6 kcal/mol
Reaction energy: 14.6 ± 0.6 kcal/mol

Reactant: NOC1(O)CC=CSC1
Product: CS/C=C\CC(=O)ON
Barrier: 82.8 ± 0.6 kcal/mol
Reaction energy: 0.8 ± 0.6 kcal/mol

* * *

Reactant: C#CC1(S)CO1.O=CSC=S
Product: C#CC1(SC=S)CO1.OC=S
Barrier: 25.6 ± 0.8 kcal/mol
Reaction energy: -0.8 ± 0.8 kcal/mol

Reactant: C#CC1(S)CO1.O=CSC=S
Product: C#CC(=[SH+])COC([S-])SC=O
Barrier: 27.8 ± 0.8 kcal/mol
Reaction energy: 12.2 ± 2.1 kcal/mol

Reactant: C#CC1(S)CO1.O=CSC=S
Product: S=CSC1COC(S)=C=CO1
Barrier: 54.9 ± 0.8 kcal/mol
Reaction energy: -21.4 ± 0.8 kcal/mol

Reactant: C#CC1(S)CO1.O=CSC=S
Product: O[C@H](C#C[C@@]1(S)CO1)SC=S
Barrier: 65.3 ± 0.8 kcal/mol
Reaction energy: -10.9 ± 0.8 kcal/mol